Loss of hydrogen bromide, calculated barrier and reaction energy (gas phase, electronic energies; products apart; closed-shell steps only; ±0.03 eV)

(barrier, reaction energy; eV)
FC#CC1(Br)CCC1>>Br.FC#CC1=CCC1  2.17  0.86
CC(N)(Br)CCS>>Br.C/C(N)=C/CS  0.98  0.86
C#CN(N)C(N)C(C)(C)Br>>Br.C#CN(N)C(N)C(=C)C  2.13  0.93
C=C(Br)C/C=C/C(N)Br>>Br.C=C=C/C=C/C(N)Br  3.06  1.39
NC(N)C#CCCBr>>Br.C=CC#CC(N)N  2.58  0.84
C[C@H]1[C@H](N)[C@@]1(Br)C=O>>Br.CC1=C(C=O)C1N  3.27  1.72